Lowest calculated barriers found (electronic energies, gas phase; relative to separate molecules; ±4 kJ/mol)

From C1CC12OSS2.C=C(Cl)C(=O)Cl

| product | barrier (kJ/mol) | reaction energy (kJ/mol) |
|---|---|---|
| O=C(Cl)C1(Cl)COSSC12CC2 | 205 | -228 |
| O/C(Cl)=C(/Cl)C[C@H]1C[C@@]12OSS2 | 210 | -38 |